Computed reactions and barriers (gas phase, no zero-point energy; products apart; closed-shell steps only)

CP(C)[CH:2]1C[O+:1]1C(C)(C)C>>CP(C)[CH+:2]C[O:1]C(C)(C)C
broken O1–C2
Ea = 25 ± 3 kJ/mol; ΔE -76 ± 3 kJ/mol

CC(C)(C)[O+:2]1[CH2:1][CH:3]1[P:4](C)C>>CC(C)(C)/[O+:2]=[CH:3]\[CH2:1][P:4](C)C
broken C1–O2, C3–P4; formed C1–P4
Ea = 148 ± 3 kJ/mol; ΔE -92 ± 3 kJ/mol

CP(C)C1C[O+:1]1[C:2](C)(C)[CH3:3]>>CP(C)C1C[O+:1]1[CH2:3][CH:2](C)C
broken O1–C2, C3–H4; formed O1–C3, C2–H4
Ea = 148 ± 3 kJ/mol; ΔE 38 ± 3 kJ/mol

CC(C)(C)[O+]1[CH2:1][CH:2]1[P:3](C)C>>CC(C)(C)[O+]1[CH2:1][P:3](C)(C)=[CH:2]1
broken C1–C2; formed C1–P3
Ea = 323 ± 9 kJ/mol; ΔE 113 ± 3 kJ/mol

* * *

C=[C:1]1[NH:2][SiH2:3]S[S:4]1>>C=[C:1]=[NH:2].S1[SiH2:3][S:4]1
broken C1–S4, N2–Si3; formed Si3–S4
Ea = 215 ± 2 kJ/mol; ΔE 185 ± 2 kJ/mol

N1[SiH2][S:2][S:3]C1=[CH2:1]>>N1[SiH2][S:2][CH2:1]C1=[S:3]
broken S2–S3; formed C1–S2
Ea = 237 ± 9 kJ/mol; ΔE -51 ± 2 kJ/mol

C=C1N[SiH2:1][S:2][S:3]1>>C=C(N[SiH:1]=[S:2])[SH:3]
broken Si1–H4, S2–S3; formed S3–H4
Ea = 238 ± 9 kJ/mol; ΔE 20 ± 2 kJ/mol

[SiH2]1SSC(=[CH2:1])[NH:2]1>>[SiH2]1SSC([CH3:1])=[N:2]1
broken N2–H3; formed C1–H3
Ea = 250 ± 2 kJ/mol; ΔE -39 ± 2 kJ/mol

N1C(=[CH2:1])[S:4][S:3][SiH2:2]1>>N(C([CH3:1])=[S:4])[SiH:2]=[S:3]
broken Si2–H5, S3–S4; formed C1–H5
Ea = 251 ± 2 kJ/mol; ΔE -34 ± 2 kJ/mol

S1S[SiH2:3][NH:2]C1=[CH2:1]>>S1S[SiH2:3][CH2:1]C1=[NH:2]
broken N2–Si3; formed C1–Si3
Ea = 310 ± 2 kJ/mol; ΔE 33 ± 2 kJ/mol

* * *

CC[C@H:1]1[CH2:2][C@@:3](C)(CC)[O:4]1>>CC[C:3](C)=[CH2:2].CC[CH:1]=[O:4]
broken C1–C2, C3–O4
Ea = 245 ± 2 kJ/mol; ΔE 43 ± 2 kJ/mol

CC[C@]1(C)C[C@H:2]([CH2:1]C)[O:3]1>>CCC(C)(C/[CH:2]=[CH:1]/C)[OH:3]
broken C1–H4, C2–O3; formed O3–H4
Ea = 269 ± 2 kJ/mol; ΔE -25 ± 2 kJ/mol

CC[C@H]1[CH2:1][C@@](C)(CC)[O:2]1>>CC[C@H]1[CH-:1][C@@](C)(CC)[OH+:2]1
broken C1–H3; formed O2–H3
Ea = 381 ± 2 kJ/mol; ΔE 359 ± 2 kJ/mol

* * *

CN[Si@H](F)[C@:1](C)([OH:2])[C@@H:3](C)N>>CN[SiH](F)/[C:1](C)=[C:3](/C)N.[OH2:2]
broken C1–O2, C3–H4; formed O2–H4
Ea = 274 ± 3 kJ/mol; ΔE 8 ± 3 kJ/mol

* * *

C=C(C)[CH:1](C(=N)CC)[CH2:2][NH:3]C>>C=C(C)[CH2:1]C(=N)CC.C[N:3]=[CH2:2]
broken C1–C2, N3–H4; formed C1–H4
Ea = 413 ± 3 kJ/mol; ΔE 73 ± 3 kJ/mol

C=C(C)C(C[NH:1]C)[C:2](=N)[CH2:3]C>>C=C(C)C1C[N:1](C)[C:2]1=N.C[CH3:3]
broken N1–H4, C2–C3; formed N1–C2, C3–H4
Ea = 482 ± 9 kJ/mol; ΔE 58 ± 3 kJ/mol

* * *

CC1(C[NH2:3])O[C:1](C)=[N:2]O1>>C[C@]12C[NH:3][C@:1](C)(O1)[NH:2]O2
broken N3–H4; formed C1–N3, N2–H4
Ea = 256 ± 3 kJ/mol; ΔE 28 ± 3 kJ/mol

CC1=N[O:1][C:2](CN)([CH3:3])O1>>C/C(=N/[OH:1])O[C:2](CN)=[CH2:3]
broken O1–C2, C3–H4; formed O1–H4
Ea = 266 ± 3 kJ/mol; ΔE 104 ± 3 kJ/mol

* * *

C=CC[C@:1]1(N)N(C)[C@:2]1(C)[NH:3]N>>C=CC[CH:1](N)N(C)/[C:2](C)=[N:3]/N
broken C1–C2, N3–H4; formed C1–H4
Ea = 217 ± 3 kJ/mol; ΔE -80 ± 3 kJ/mol

C=CC[C@@:1]1([NH2:2])[C@@](C)(NN)[N:3]1C>>C=CC[C:1](C(C)(NN)[NH:3]C)=[NH:2]
broken C1–N3, N2–H4; formed N3–H4
Ea = 227 ± 3 kJ/mol; ΔE -58 ± 3 kJ/mol

CN1[C@](C)(NN)[C@@:3]1([CH2:2]C=[CH2:1])[NH2:4]>>C([CH3:1])=[CH2:2].CN1C(C)(NN)[C:3]1=[NH:4]
broken C2–C3, N4–H5; formed C1–H5
Ea = 262 ± 3 kJ/mol; ΔE 107 ± 3 kJ/mol

* * *

CC(=[S:1])[N:2]1C[CH:3]1Cl>>CC1=[N:2]C[CH:3](Cl)[S:1]1
broken N2–C3; formed S1–C3
Ea = 149 ± 2 kJ/mol; ΔE -136 ± 2 kJ/mol

CC(=[S:1])[N:2]1C(Cl)[CH2:3]1>>CC1=[N:2]C(Cl)[CH2:3][S:1]1
broken N2–C3; formed S1–C3
Ea = 168 ± 2 kJ/mol; ΔE -143 ± 2 kJ/mol

CC(=[S:1])[N:2]1[CH2:3][CH:4]1Cl>>C/C([SH:1])=[N:2]/[C:4](Cl)=[CH2:3]
broken N2–C3, C4–H5; formed S1–H5
Ea = 178 ± 9 kJ/mol; ΔE -52 ± 2 kJ/mol

CC(=S)[N:1]1[CH2:2][CH:3]1[Cl:4]>>CC(=S)/[N:1]=[CH:3]/[CH2:2][Cl:4]
broken N1–C2, C3–Cl4; formed C2–Cl4
Ea = 242 ± 9 kJ/mol; ΔE -59 ± 2 kJ/mol

CC(=S)[N:1]1[CH2:2][CH:3]1Cl>>CC(=S)/[N:1]=[CH:2]\[CH2:3]Cl
broken N1–C3, C2–H4; formed C3–H4
Ea = 255 ± 2 kJ/mol; ΔE -53 ± 2 kJ/mol

ClC1CN1C([CH3:1])=[S:2]>>ClC1CN1C(=[CH2:1])[SH:2]
broken C1–H3; formed S2–H3
Ea = 255 ± 2 kJ/mol; ΔE 54 ± 2 kJ/mol

* * *

ClC[CH:1]1[CH2:2]C=C=[CH:3][O:4]1>>C(C=[CH2:2])#[CH:3].ClC[CH:1]=[O:4]
broken C1–C2, C3–O4
Ea = 157 ± 2 kJ/mol; ΔE 12 ± 2 kJ/mol

Cl[CH2:1][CH:2]1CC=C=C[O:3]1>>Cl/[CH:1]=[CH:2]/CC=C=C[OH:3]
broken C1–H4, C2–O3; formed O3–H4
Ea = 273 ± 3 kJ/mol; ΔE -51 ± 2 kJ/mol

* * *

C[C:1]1=C[O:2][C@@H:3]([SH:4])[C@H](F)C1>>C[C@H:1](C=[O:2])C[C@@H](F)[CH:3]=[S:4]
broken O2–C3, S4–H5; formed C1–H5
Ea = 141 ± 3 kJ/mol; ΔE 34 ± 3 kJ/mol

CC1=C[O:1][C@@H:2]([SH:3])[C@H](F)C1>>C/C(=C/[OH:1])CC(F)[CH:2]=[S:3]
broken O1–C2, S3–H4; formed O1–H4
Ea = 171 ± 3 kJ/mol; ΔE 61 ± 3 kJ/mol

C[C:1]1=[CH:2]O[C@@H]([SH:3])[C@H](F)C1>>C[C@@:1]12C[C@@H](F)[C@@H](O[CH2:2]1)[S:3]2
broken S3–H4; formed C1–S3, C2–H4
Ea = 234 ± 3 kJ/mol; ΔE -31 ± 3 kJ/mol

CC1=CO[C@@H](S)[C@H:1]([F:2])[CH2:3]1>>CC1=COC(S)[CH:1]=[CH:3]1.[FH:2]
broken C1–F2, C3–H4; formed F2–H4
Ea = 249 ± 3 kJ/mol; ΔE 44 ± 3 kJ/mol

CC1=CO[C@@H:1]([SH:2])[C@H:3](F)C1>>CC1=CO[CH:1]=[C:3](F)C1.[SH2:2]
broken C1–S2, C3–H4; formed S2–H4
Ea = 288 ± 3 kJ/mol; ΔE 86 ± 3 kJ/mol

* * *

CCC1C[N:1](C)[CH2:2][NH:3]1>>CCC(C[NH:1]C)[N:3]=[CH2:2]
broken N1–C2, N3–H4; formed N1–H4
Ea = 253 ± 2 kJ/mol; ΔE 39 ± 2 kJ/mol

CC[CH:1]1[CH2:2]N(C)C[NH:3]1>>CC/[CH:1]=[N:3]/CN(C)[CH3:2]
broken C1–C2, N3–H4; formed C2–H4
Ea = 424 ± 2 kJ/mol; ΔE 46 ± 2 kJ/mol

* * *

CN[C@@H]1C[S:1][C:2](=O)[C@H:3]1C>>CNC(C[SH:1])[C:3](C)=[C:2]=O
broken S1–C2, C3–H4; formed S1–H4
Ea = 284 ± 3 kJ/mol; ΔE 136 ± 3 kJ/mol

CN[C@H]1[C@H](C)[C:3](=O)[S:2][CH2:1]1>>CN[C@@H]([C@H](C)[CH:3]=O)[CH:1]=[S:2]
broken C1–H4, S2–C3; formed C3–H4
Ea = 317 ± 3 kJ/mol; ΔE 137 ± 3 kJ/mol

CN[C@@H]1CSC(=[O:1])[C@H:2]1C>>CNC1CSC([OH:1])=[C:2]1C
broken C2–H3; formed O1–H3
Ea = 327 ± 3 kJ/mol; ΔE 78 ± 3 kJ/mol

C[C@H]1C(=O)S[CH2:3][C@@H:2]1[NH:1]C>>CC(C(=O)S[CH3:3])/[CH:2]=[N:1]/C
broken N1–H4, C2–C3; formed C3–H4
Ea = 416 ± 3 kJ/mol; ΔE 53 ± 3 kJ/mol